Lowest calculated barriers found (gas phase, electronic energies; products apart, ions in contact; closed-shell steps only; machine-learned potential)

reaction, reaction energy, barrier (kJ/mol)
N=C1BSCSC(N)=N1>>N=C1BSCSC(=N)N1  -1 ± 3  179 ± 3
N=C1BSCSC(N)=N1>>N=C=NC(=N)BSCS  79 ± 3  226 ± 3
N=C1BSCSC(N)=N1>>NC12N=C(BSCS1)N2  169 ± 3  234 ± 3
C#C[C@@H](C)[C@H](C=C)NC>>C=C[C@H]1[C@H](C)C(=C)N1C  -69 ± 3  293 ± 3
C#C[C@@H](C)[C@H](C=C)NC>>C#C[C@@H](C)[C@@H]1[C@H](C)N1C  21 ± 3  307 ± 3
C#C[C@@H](C)[C@H](C=C)NC>>C#C[C@H]1CCC[C@@H]1NC  -73 ± 3  452 ± 3
NNCNCC=O>>NN1CNCC1O  -33 ± 2  122 ± 2
NNCNCC=O>>C=NN.NCC=O  42 ± 2  260 ± 2
NNCNCC=O>>C=[NH+]CC=O.[NH-]N  259 ± 9  274 ± 9
NNCNCC=O>>NNCN/C=C/O  36 ± 2  298 ± 2
NNCNCC=O>>N.N=CNCC=O  -94 ± 2  305 ± 2
NNCNCC=O>>CNCN(N)C=O  -66 ± 2  307 ± 2
NNCNCC=O>>C=NCNN.[C-]#[O+].[H][H]  133 ± 2  319 ± 2
CN/C=C/C(=O)OC>>C/N=C/CC(=O)OC  17 ± 2  262 ± 2
CN/C=C/C(=O)OC>>C=O.CNCC=C=O  198 ± 2  325 ± 2
CN/C=C/C(=O)OC>>C/N=C\C=C(/O)OC  120 ± 2  357 ± 2
CN/C=C/C(=O)OC>>C=O.CN/C=C/[C]O  330 ± 2  431 ± 2